Substituent effects on [R]C1=CCC1 with hydrogen bromide (addition), calculated (gas phase, no zero-point energy; relative to separate molecules; lowest routes found; ±0.6 kcal/mol)

R = ethyl: Br.CCC1=CCC1 → CCC1(Br)CCC1

barrier, reaction energy (kcal/mol)
4-aminophenyl: 14, -21
acetoxy: 15, -24
4-methoxyphenyl: 18, -21
hydroxymethyl: 20, -28
4-methylphenyl: 21, -21
4-fluorophenyl: 22, -21
tert-butyl: 22, -23
ethyl: 23, -26
trimethylsilyl: 25, -24
2-hydroxyethyl: 25, -24
methoxymethyl: 26, -26
2-oxopropyl: 26, -24
vinyl: 26, -20
4-cyanophenyl: 26, -20
4-pyridyl: 28, -21
propargyl: 28, -25
silyl: 28, -24
cyanomethyl: 31, -25
formyl: 34, -23
methoxycarbonyl: 35, -22
carboxy: 37, -21